Easiest reactions found, calculated (gas phase, no zero-point energy; products apart; ±0.02 eV)

CS(=O)(=O)NC(N)=S

| product | barrier (eV) | reaction energy (eV) | kind |
|---|---|---|---|
| CS(=O)(=O)/N=C(\N)S | 1.41 | 0.32 | [1,3] hydrogen shift |
| CS(=O)(O)=NC(N)=S | 1.94 | 1.06 | [1,3] hydrogen shift |
| CS(=O)(=O)NC(=N)S | 1.94 | 0.72 | [1,3] hydrogen shift |
| CS(=N)(=O)O.N=C=S | 2.18 | 1.86 |  |
| CS(=O)([O-])=NC([NH3+])=S | 2.20 | 1.07 | [1,3] hydrogen shift |
| CS(=O)(=O)[NH2+]C(=N)[S-] | 2.46 | 1.79 | [1,3] hydrogen shift |
| C=S(=O)(O)NC(N)=S | 2.98 | 2.16 | [1,3] hydrogen shift |